Lowest calculated barriers found (electronic energies, gas phase; reactants and products apart; closed-shell steps only; machine-learned potential)

product, barrier, reaction energy (kcal/mol)

C=N/C(C)=C1/CN1
C/N=C(/C)C1=NC1	29.8 ± 0.5	-6.2 ± 0.5  ([1,5] hydrogen shift)
C=C1NCN=C1C	32.3 ± 0.6	-49.1 ± 0.5  ([1,5] shift of a group)
C=[NH+][C-](C)C1=NC1	38.3 ± 0.5	9.9 ± 0.5  ([1,4] hydrogen shift)
CC1=NCC12CN2	38.6 ± 0.5	-8.5 ± 0.5  (ring closure (ring of 4))
CC1=NC[NH+]2C[C-]12	43.7 ± 0.6	12.9 ± 0.5  (ring closure (ring of 5))
CC1=NCN2CC12	61.9 ± 0.5	-31.3 ± 0.5

* * *

CC(C)(S)/C(O)=C/CN
CC1(C)SC1(O)CCN	50.4 ± 0.6	-2.7 ± 0.6
C=C(C)/C(O)=C/CN.S	63.6 ± 0.6	18.9 ± 0.6  (loss of hydrogen sulfide)
CC(C)(S)C(=O)CCN	64.0 ± 0.6	-5.3 ± 0.6  ([1,3] hydrogen shift)
CC(C)=C(O)/C=C/N.S	66.1 ± 0.7	18.8 ± 0.6  (loss of hydrogen sulfide)
CC(C)(S)[C@H](O)[C@H]1CN1	90.7 ± 0.6	16.8 ± 0.6
C=C(O)C(C)(C)S.C=N	112.0 ± 0.6	28.0 ± 0.6

* * *

CC1C=CC=C=C1Br
C/C=C/C=C\C#CBr	29.4 ± 0.6	-5.7 ± 0.6  (ring opening)
C[C@H]1C#CC=C[C@@H]1Br	39.8 ± 0.6	12.8 ± 0.6  ([1,5] shift of a group)
C[C@H]1C(Br)=C2C=C[C@H]21	51.8 ± 0.6	24.7 ± 0.6  (ring closure (ring of 4))

* * *

C=C(C)C1=CCCCC1=C
C=C1CCCCC12C=C2C	80.8 ± 2.0	33.5 ± 0.5
C=C1C[C@H]2C[C@H]2C1=C(C)C	93.0 ± 0.4	10.6 ± 0.4

* * *

FC1CC23O[PH]2=C13.O=C=C(Cl)C=O
O=C1C[C@H](F)[C@@]12POC=C(Cl)C2=O	-2.6 ± 0.9	-81.0 ± 0.9
O=C1C(Cl)=CO[C@]23C[C@@H](F)[C@]12PO3	6.5 ± 0.9	-67.7 ± 0.9
F[C@H]1C[C@]23OC=C(Cl)[C]O[C@]12PO3	42.4 ± 0.9	6.6 ± 0.9

* * *

C[C@]12CC(=O)[C@H]1C2
C=C(C)CC=C=O	24.8 ± 0.3	-2.9 ± 0.3
C=C1CC=C(O)C1	59.6 ± 0.4	-12.7 ± 0.3
C[C@]12C=C(O)[C@H]1C2	78.6 ± 0.3	26.7 ± 0.3  ([1,3] hydrogen shift)

* * *

CSC/C(=C\Br)C(N)CN
C=C(CBr)C(N)CN.C=S	45.9 ± 0.7	25.9 ± 0.7
C=C(N)/C(=C/Br)CSC.N	71.0 ± 0.7	9.0 ± 0.7  (loss of ammonia)
CN.CSC/C(C=N)=C\Br	71.2 ± 2.1	19.9 ± 0.7  (loss of methylamine)
NC[C@H](N)[C@H]1CSC[C@H]1Br	93.2 ± 0.7	-17.6 ± 0.7
C=N.CSC/C(=C\Br)CN	99.8 ± 0.7	25.5 ± 0.7

* * *

C[C@@H](N)NO[C@H](O)[C@H](C)P
C/C=N/O[C@H](O)[C@H](C)P.N	56.8 ± 0.7	7.4 ± 0.7  (loss of ammonia)
C/C(P)=C\ONC(C)N.O	73.9 ± 0.7	19.3 ± 0.7  (loss of water)
CC(N)NOC=O.CCP	87.8 ± 0.7	5.2 ± 0.7
C.C[C@H](P)[C@@H](O)ONC=N	89.9 ± 2.1	13.2 ± 0.7  (loss of methane)